Computed reactions and their energies (gas phase, electronic energies; relative to separate molecules; products apart, ions in contact; closed-shell steps only)

Reactions of CC[C@@H]1[C@@H](C)[C@H]1[C@H](C)S
* CCC(CC)[C@H]1S[C@H]1C, energy change -9 ± 1 kcal/mol
* C.CC[C@@H]1[C@@H](C)[C@H]1C=S, energy change +17 ± 1 kcal/mol


Reactions of C=NC=C=CN.NOCOC=O
* C=N/C=C1/[C@@H](OCON)O[C@@H]1N, energy change -9 ± 1 kcal/mol
* C=N[C@@H](C#CN)[C@H](O)OCON, energy change +1 ± 1 kcal/mol
* C=NC#CC(N)OCOCON, energy change +10 ± 1 kcal/mol


Reactions of CC(C)(Br)N=O.S=C1NNO1
* CC(C)(Br)N(O)SC1=NNO1, energy change -7 ± 1 kcal/mol


Reactions of C=C(CCl)PC.C=C=NN=C=O
* C=C(CCl)[P-]C.C=C/N=N/C#[O+], energy change +11 ± 2 kcal/mol


Reactions of CNC1=CCCC1
* CN=C1CCCC1, energy change -2 ± 1 kcal/mol
* CN[C@@]12CC[C@@H]1C2, energy change +34 ± 1 kcal/mol
* CCCC#CNC, energy change +35 ± 1 kcal/mol


Reactions of CC(F)(Cl)C=N
* C=C(F)C=N.Cl, energy change +18 ± 1 kcal/mol
* C[C@@]1(F)N[C@@H]1Cl, energy change +16 ± 1 kcal/mol
* C=C(Cl)C=N.F, energy change +14 ± 1 kcal/mol
* CC1(F)C=N1.Cl, energy change +37 ± 1 kcal/mol
* CC(F)=C=N.Cl, energy change +34 ± 1 kcal/mol
* CC1(Cl)C=N1.F, energy change +35 ± 1 kcal/mol
* N=CC(F)CCl, energy change +5 ± 1 kcal/mol
* CC(Cl)=C=N.F, energy change +25 ± 1 kcal/mol